Loss of formaldehyde: 6 computed examples (electronic energies, gas phase; products apart; closed-shell steps only; from a machine-learned potential, ±0.019 eV)

barrier, reaction energy in eV
CC(=O)CC(O)C=O>>C=O.CC(=O)CC=O  4.64  1.06
CC[C@@H](C=O)[C@H]1C=CC1>>C/C=C/C1C=CC1.C=O  3.21  1.29
CCC(CF)NCO>>C=O.CCC(N)CF  1.76  0.71
N#CCC(=O)CCO>>C=O.CC(=O)CC#N  4.11  0.85
O=C(CCO)CCO>>C=C(O)CCO.C=O  1.84  1.41
O=C(CS)CCO>>C=C(O)CS.C=O  1.87  1.34